Calculated reactions (gas phase, no zero-point energy; relative to separate molecules; closed-shell steps only; machine-learned potential)

**C[C@]1(NO)C[C@H]1O**
  C/C(=N\O)C(C)O   Ea = 2.21 ± 0.02 eV
  CC(=N)C(O)CO   Ea = 2.29 ± 0.09 eV
  CC(C)(C=O)NO   Ea = 2.85 ± 0.02 eV
  CC1(NO)C=C1.O   Ea = 3.59 ± 0.02 eV  (loss of water)
**CC1=NC=NCN1**
  C=N/C=N\C(C)=N   Ea = 1.36 ± 0.02 eV  (ring opening)
  CC1N=CN=CN1   Ea = 2.34 ± 0.02 eV  ([1,5] hydrogen shift)
  CC1=NCNC=N1   Ea = 2.44 ± 0.02 eV  ([1,5] hydrogen shift)
  C[C@]12NC=N[C@H]1N2   Ea = 2.45 ± 0.02 eV
  C=C1N=CNCN1   Ea = 3.18 ± 0.02 eV  ([1,5] hydrogen shift)
  C[C@]12N=CN[C@H]1N2   Ea = 3.38 ± 0.02 eV
**C[C@H]1C(=S)C(=O)S[C@H]1C**
  C=CSC(=O)/C(S)=C/C   Ea = 2.38 ± 0.03 eV
  CC1=C(S)C(=O)SC1C   Ea = 2.68 ± 0.03 eV  ([1,3] hydrogen shift)
  CC(=S)C(C)C(=S)C=O   Ea = 2.91 ± 0.03 eV
  CC(=S)C(C)C(S)=C=O   Ea = 2.92 ± 0.09 eV
  C=CC(C)C(=S)C(O)=S   Ea = 3.00 ± 0.03 eV
  C=CC(C)C(=S)C(=O)S   Ea = 3.26 ± 0.03 eV
  C[C@H]1C(=S)S[C@H]1C.[C-]#[O+]   Ea = 3.38 ± 0.09 eV  (loss of carbon monoxide)
  C=CC(C)SC(O)=C=S   Ea = 3.55 ± 0.03 eV
**CN(NCS)C(N)CCl**
  CN([NH2+]C[S-])C(N)CCl   Ea = 1.38 ± 0.03 eV  ([1,3] hydrogen shift)
  C=NN(C)C(N)CCl.S   Ea = 1.87 ± 0.03 eV  (loss of hydrogen sulfide)
  CNC(N)CCl.N=CS   Ea = 2.79 ± 0.03 eV
  C=C(N)N(C)NCS.Cl   Ea = 2.88 ± 0.03 eV  (loss of hydrogen chloride)
  C=S.CN(N)C(N)CCl   Ea = 3.42 ± 0.03 eV
**C=NC1CC1=N.CC(N=O)NN**
  C=N[C@H](C)C(=N)N(N)[C@@H](C)N=O   Ea = 1.34 ± 0.04 eV
**CC#CC/C=C(\C)N**
  C/C=C1\CC1C(C)=N   Ea = 2.29 ± 0.02 eV
  C=C(N)C1C/C1=C\C   Ea = 2.33 ± 0.02 eV
  CC#CCCC(C)=N   Ea = 2.74 ± 0.02 eV  ([1,3] hydrogen shift)
  C=C=C1C[C@H]1[C@H](C)N   Ea = 2.86 ± 0.02 eV
**NOC1CNO1**
  C=N.NOC=O   Ea = 1.74 ± 0.09 eV  (retro-[2+2] cycloaddition)
  C1=CON1.NO   Ea = 3.19 ± 0.02 eV
**N=C1C/C(=C\O)C(N)O1**
  N=C/C(=C/O)CC(N)=O   Ea = 1.69 ± 0.03 eV
  N=C/C(=C/O)CC(=N)O   Ea = 2.22 ± 0.03 eV
  N[C@H]1O[C@@]2(N)C[C@@]12C=O   Ea = 2.49 ± 0.03 eV
  N#CC/C(=C\O)C(N)O   Ea = 2.91 ± 0.03 eV
  N=C1C[C@H](C=O)[C@@H](N)O1   Ea = 2.95 ± 0.03 eV  ([1,3] hydrogen shift)
  N=C=C/C(=C\O)C(N)O   Ea = 3.72 ± 0.03 eV